[1,5] hydrogen shift: 6 computed examples (gas phase, electronic energies; closed-shell steps only; from a machine-learned potential)

barrier, reaction energy in kcal/mol
CC1=CC(O)C=C1 → CC1=CC=C(O)C1: 31 ± 1, -6 ± 1
CC/C=C(\C)C1=C(C)N1 → C=C1N/C1=C(\C)CCC: 46 ± 1, -12 ± 1
OC1=C(Cl)C(Cl)=NCC1 → OC1CC=NC(Cl)=C1Cl: 50 ± 1, +10 ± 1
CC#CC(=S)/C(CC)=N\C → C=N/C(CC)=C(/S)C#CC: 54 ± 2, +1 ± 1
CC1=C(Cl)N=CNC1 → C=C1CNCN=C1Cl: 67 ± 1, +9 ± 1
S=C/C=C1/CCS1 → S/C=C/C1=CCS1: 72 ± 1, +9 ± 1